Calculated reactions, lowest barriers found (electronic energies, gas phase; relative to separate molecules; products apart, ions in contact)

C1=CCC=C1.NC(=O)CS(=O)(=O)Cl

| product | barrier (kcal/mol) | reaction energy (kcal/mol) |
|---|---|---|
| NC(=O)CS(=O)(=O)[C@H]1CC=C[C@@H]1Cl | 48.0 ± 1.0 | -21.4 ± 0.9 |


C1=CCC=C1.NCCS(=O)(=O)Cl

| product | barrier (kcal/mol) | reaction energy (kcal/mol) |
|---|---|---|
| NCCS(=O)(=O)[C@H]1CC=C[C@@H]1Cl | 47.0 ± 0.9 | -19.7 ± 0.8 |
| NCC=S(=O)(Cl)OC1C=CCC1 | 49.8 ± 0.8 | 32.5 ± 0.8 |
| NC[C@H]([C@@H]1C=CCC1)S(=O)(=O)Cl | 51.2 ± 0.9 | -19.6 ± 0.8 |
| NCCS1(=O)(Cl)OC2C=CC1C2 | 56.5 ± 0.9 | 38.8 ± 0.8 |
| NCC=S(=O)(Cl)OC1CC=CC1 | 62.5 ± 0.9 | 31.9 ± 0.8 |
| O=S(=O)(Cl)CCNC1C=CCC1 | 62.5 ± 0.9 | -14.1 ± 0.8 |


C1=CCC=C1.O=S(=O)(Cl)CC(F)(F)F

| product | barrier (kcal/mol) | reaction energy (kcal/mol) |
|---|---|---|
| O=S(Cl)(=CC(F)(F)F)OC1C=CCC1 | 41.6 ± 1.0 | 26.4 ± 1.0 |
| O=S(=O)(Cl)[C@H]([C@H]1C=CCC1)C(F)(F)F | 41.6 ± 1.0 | -19.4 ± 1.0 |
| O=S(Cl)(=CC(F)(F)F)OC1CC=CC1 | 51.4 ± 1.0 | 26.9 ± 1.0 |
| Cl.O=S(=O)(CC(F)(F)F)C1=CC=CC1 | 52.1 ± 1.0 | -8.3 ± 1.0 |
| O=S1(Cl)(CC(F)(F)F)OC2C=CC1C2 | 53.7 ± 1.0 | 27.5 ± 1.0 |
| O=S(Cl)OC1C=CCC1CC(F)(F)F | 73.7 ± 1.1 | -24.0 ± 1.0 |
| O=[SH](Cl)(CC(F)(F)F)OC1C=CC=C1 | 86.9 ± 1.2 | 51.5 ± 1.0 |


C1=CCC=C1.N#CCCS(=O)(=O)Cl

| product | barrier (kcal/mol) | reaction energy (kcal/mol) |
|---|---|---|
| O=S(=O)(Cl)CCC1=N[C@H]2C=C[C@@H]1C2 | 25.7 ± 0.9 | -7.2 ± 0.9 |
| O=S(=O)(Cl)CC=C=NC1CC=CC1 | 43.7 ± 1.0 | 5.2 ± 0.9 |
| N#CCCS(=O)(=O)[C@H]1CC=C[C@@H]1Cl | 46.1 ± 1.0 | -21.1 ± 0.9 |
| N#CCCS1(=O)(Cl)OC2C=CC1C2 | 50.4 ± 0.9 | 37.4 ± 0.9 |


C1=CCC=C1.O=S(=O)(Cl)CC1CCC1

| product | barrier (kcal/mol) | reaction energy (kcal/mol) |
|---|---|---|
| O=S(=O)(CC1CCC1)[C@H]1CC=C[C@@H]1Cl | 45.9 ± 1.0 | -19.4 ± 1.0 |
| O=S(Cl)(=CC1CCC1)OC1C=CCC1 | 54.4 ± 1.1 | 32.5 ± 1.0 |
| O=S1(Cl)(CC2CCC2)OC2C=CC1C2 | 55.8 ± 1.1 | 42.9 ± 1.0 |
| O=S(O)(Cl)(CC1CCC1)C1=CC=CC1 | 82.8 ± 1.0 | 29.4 ± 1.0 |


C1=CCC=C1.O=S(=O)(Cl)CO

| product | barrier (kcal/mol) | reaction energy (kcal/mol) |
|---|---|---|
| O=S(=O)(CO)[C@H]1CC=C[C@@H]1Cl | 45.8 ± 0.8 | -20.3 ± 0.8 |
| Cl.O=S(=O)(CO)C1=CC=CC1 | 45.9 ± 0.8 | -6.8 ± 0.8 |
| O=S(=O)(Cl)COC1CC=CC1 | 49.3 ± 0.8 | -12.1 ± 0.8 |
| O=S(=O)(CO)[C@H]1C=CC[C@H]1Cl | 52.6 ± 2.1 | -18.7 ± 0.8 |
| O=S1(Cl)(CO)OC2C=CC1C2 | 53.3 ± 0.8 | 40.9 ± 0.8 |
| O=S1(Cl)(CO)OC2C=CCC21 | 57.3 ± 0.9 | 15.4 ± 0.8 |
| O=S(Cl)(=CO)OC1C=CCC1 | 60.7 ± 0.8 | 34.6 ± 0.8 |
| O=S(Cl)(=CO)OC1CC=CC1 | 68.3 ± 0.8 | 35.0 ± 0.8 |


C1=CCC=C1.C=CCS(=O)(=O)Cl

| product | barrier (kcal/mol) | reaction energy (kcal/mol) |
|---|---|---|
| O=S(=O)(Cl)C[C@H]1C[C@@H]2C=C[C@H]1C2 | 19.4 ± 0.8 | -28.8 ± 0.8 |
| O=S(=O)(Cl)CCCC1C=CC=C1 | 30.5 ± 0.9 | -24.8 ± 0.8 |
| CC(CS(=O)(=O)Cl)C1C=CC=C1 | 32.3 ± 0.8 | -24.8 ± 0.8 |
| C=CCS(=O)(=O)[C@H]1CC=C[C@@H]1Cl | 48.9 ± 0.9 | -20.9 ± 0.8 |
| C=CCS1(=O)(Cl)OC2C=CC1C2 | 53.4 ± 0.9 | 40.6 ± 0.8 |
| C=CC=S(=O)(Cl)OC1CC=CC1 | 53.6 ± 0.8 | 27.5 ± 0.8 |
| C=CC[SH](=O)(Cl)OC1C=CC=C1 | 88.6 ± 1.0 | 54.0 ± 0.9 |


C1=CCC=C1.CS(=O)(=O)Cl

| product | barrier (kcal/mol) | reaction energy (kcal/mol) |
|---|---|---|
| CS(=O)(=O)[C@H]1CC=C[C@@H]1Cl | 47.9 ± 0.8 | -20.3 ± 0.7 |
| O=S(=O)(Cl)CC1C=CCC1 | 49.1 ± 0.7 | -19.7 ± 0.7 |
| CS(=O)(=O)C1=CC=CC1.Cl | 51.2 ± 0.8 | -4.9 ± 0.7 |
| CS1(=O)(Cl)OC2C=CC1C2 | 52.1 ± 0.7 | 29.4 ± 0.7 |
| CS(=O)(O)(Cl)C1C=CC=C1 | 54.2 ± 0.8 | 39.5 ± 1.1 |
| C=S(=O)(Cl)OC1C=CCC1 | 55.4 ± 0.8 | 31.5 ± 0.7 |
| C=S(=O)(Cl)OC1CC=CC1 | 57.7 ± 0.7 | 32.1 ± 0.7 |


C1=CCC=C1.O=S(=O)(Cl)CCCl

| product | barrier (kcal/mol) | reaction energy (kcal/mol) |
|---|---|---|
| O=S(=O)(Cl)[C@H](CCl)[C@@H]1C=CCC1 | 46.4 ± 0.8 | -18.2 ± 0.8 |
| O=S1(Cl)(CCCl)OC2C=CC1C2 | 52.4 ± 0.9 | 27.1 ± 0.8 |
| O=S(Cl)(=CCCl)OC1CC=CC1 | 56.0 ± 0.8 | 29.7 ± 0.8 |
| O=S(=[OH+])(CCCl)C1C=CC=C1.[Cl-] | 62.0 ± 0.8 | 27.3 ± 0.8 |


C1=CCC=C1.NCS(=O)(=O)Cl

| product | barrier (kcal/mol) | reaction energy (kcal/mol) |
|---|---|---|
| NCS(=O)(O)(Cl)C1C=CC=C1 | 51.3 ± 0.9 | 39.4 ± 1.3 |
| NCS1(=O)(Cl)OC2C=CC1C2 | 53.2 ± 0.8 | 35.2 ± 0.8 |
| NC=S(=O)(Cl)OC1CC=CC1 | 58.4 ± 0.8 | 34.0 ± 0.8 |
| O=S(=O)(Cl)CNC1CC=CC1 | 58.8 ± 0.8 | -12.5 ± 0.8 |
| NC=S(=O)(Cl)OC1C=CCC1 | 63.0 ± 0.8 | 33.5 ± 0.8 |


C=CCCS(=O)(=O)Cl.C=[N+]=[N-]

| product | barrier (kcal/mol) | reaction energy (kcal/mol) |
|---|---|---|
| O=S(=O)(Cl)CCC1CCN=N1 | 14.1 ± 0.8 | -38.4 ± 0.8 |
| C=NN1CC1CCS(=O)(=O)Cl | 29.4 ± 0.8 | -6.2 ± 0.8 |
| C=CCCS1(=O)(Cl)N=NCO1 | 47.7 ± 0.8 | 24.8 ± 0.8 |
| C=CCCS(=O)Cl.C=O.N#N | 50.4 ± 2.2 | -41.1 ± 0.8 |


CCCS(=O)(=O)Cl.CNC

| product | barrier (kcal/mol) | reaction energy (kcal/mol) |
|---|---|---|
| CCCS(=O)(=O)N(C)C.Cl | 18.8 ± 0.7 | -8.6 ± 0.7 |
| CCCS(=O)(O)(Cl)N(C)C | 47.8 ± 0.7 | 38.6 ± 0.7 |
| CCC[SH](=O)=O.CNCCl | 51.2 ± 0.7 | 5.6 ± 0.7 |
| CCC=S(=O)=O.C[NH2+]C.[Cl-] | 56.0 ± 0.7 | 9.0 ± 0.7 |
| CCC=S(=O)([O-])Cl.C[NH2+]C | 70.8 ± 0.7 | 21.2 ± 0.7 |
| C=C.C=S(=O)([O-])Cl.C[NH2+]C | 81.6 ± 0.7 | 41.2 ± 0.7 |
| CCCS(=O)(=[NH+]C)OC.[Cl-] | 92.8 ± 0.7 | 31.4 ± 0.7 |